Calculated reactions, lowest barriers found (gas phase, electronic energies; products apart; machine-learned potential, ±0.5 kcal/mol)

From OC(F)Br

| product | barrier (kcal/mol) | reaction energy (kcal/mol) |
|---|---|---|
| Br.O=CF | 32 | +2 |
| F.O=CBr | 47 | +5 |
| O=C(F)Br.[H][H] | 90 | +20 |